Isomers, calculated energies in kcal/mol (electronic energies, gas phase; best shapes found; from a machine-learned potential, ±0.6 kcal/mol)

C=N/C(=N/O)C(=C)CC < C=NC1=NOC1(C)CC < C=N/C(N=O)=C(/C)CC < C/C=C(C)\C(N=O)=N/C < C=C(C)/C(N=O)=N\CC
0.0, 5.2, 11.0, 13.4, 14.7

CC(=O)NC(Cl)CF < CC(O)/N=C(/Cl)CF < C[C@@H]1ON1[C@H](Cl)CF
0.0, 27.6, 68.0